[1,2] shift of a group, calculated (gas phase, electronic energies; closed-shell steps only)

barrier in kJ/mol
- CC1(N)N=C[SiH2]1 → CC1=N[CH-][SiH2][NH2+]1: 141 ± 2
- CC(=O)OC[N+](=O)[O-] → CC(=O)OCON=O: 254 ± 2
- O=[N+](O)CO → OCON=[OH+]: 58 ± 2
- CN1COC1=C=O → C[N+]1=C=C([O-])OC1: 125 ± 2
- C[C@H](O)P[C@@H](C)S → CC=[PH](O)C(C)S: 272 ± 2
- BC1(OC)CC=N1 → COC1=[N+]=CC[BH2-]1: 10 ± 2
- C[C@@H](O)[C@H](S)Cl → CC(O)[CH-][SH+]Cl: 214 ± 2
- BC(F)(C=O)OC → C/[O+]=C(\F)[BH2-]C=O: 49 ± 2
- C=NCC(N)(C=N)N=O → C=NC/C(N)=[N+](\[O-])C=N: 164 ± 3
- CSN(S)C(C)(F)CO → C/S(=N\S)C(C)(F)CO: 311 ± 9
- C[C@@H]1NCNO[C@@H]1CN → CC1NC[NH+]([O-])C1CN: 262 ± 9